Isomers by computed energy, kJ/mol (gas phase, electronic energies; best shapes found; machine-learned potential, ±2 kJ/mol)

isomer,energy
CC1COC(=O)C1(C)C,0
COC(=O)[C@@]1(C)C[C@H]1C,97
COC1=C(C)C(C)CO1,158

isomer,energy
C=C(Cl)C(C)C(F)=C=O,0
C/C=C(/Cl)CC(F)=C=O,1
C[C@@H]1C[C@]1(Cl)OC#CF,234